Computed reactions, easiest found (electronic energies, gas phase; reactants and products apart; closed-shell steps only; from a machine-learned potential, ±0.6 kcal/mol)

reactant: C=CNN.NC1=N[C]SC1
product: C=CNN.N=C1CS[C]N1
barrier: 7.5 kcal/mol
reaction energy: -12.8 kcal/mol

* * *

reactant: CCC(C)(CCl)ON
product: C=C(CC)CCl.NO
barrier: 67.0 kcal/mol
reaction energy: 20.3 kcal/mol